Calculated reaction energies (electronic energies, gas phase; reactants and products apart; machine-learned potential, ±0.02 eV)

Reactant: CCC1(Cl)C[SiH2]P1
Product: C=C(CC)P[SiH2]Cl
Reaction energy: -1.06 eV

Reactant: CCC1(Cl)C[SiH2]P1
Product: CCC1=C[SiH2]P1.Cl
Reaction energy: 0.69 eV

Reactant: CCC1(Cl)C[SiH2]P1
Product: CCC1=P[SiH2]C1.Cl
Reaction energy: 0.57 eV

Reactant: CCC1(Cl)C[SiH2]P1
Product: C/C=C1\C[SiH2]P1.Cl
Reaction energy: 0.76 eV

Reactant: CCC1(Cl)C[SiH2]P1
Product: CCC(C)(Cl)P=[SiH2]
Reaction energy: 0.72 eV

Reactant: CCC1(Cl)C[SiH2]P1
Product: CC.ClC1=P[SiH2]C1
Reaction energy: 0.78 eV

Reactant: CC(=O)NC1C=CCC1.CN
Product: CN[C@@H]1CC[C@H](NC(C)=O)C1
Reaction energy: -0.76 eV

Reactant: CNC.CSC1C=CCC1
Product: CS[C@@H]1CC[C@H](N(C)C)C1
Reaction energy: -0.79 eV

Reactant: CNC.CSC1C=CCC1
Product: CS[C@@H]1CC[C@@H](N(C)C)C1
Reaction energy: -0.80 eV

Reactant: CNC.CSC1C=CCC1
Product: CS[C@@H]1CCC[C@@H]1N(C)C
Reaction energy: -0.78 eV

Reactant: CNC.CSC1C=CCC1
Product: CNC[C@@H]1CC[C@@H](SC)C1
Reaction energy: -0.97 eV